Computed reactions, easiest found (electronic energies, gas phase; reactants and products apart; machine-learned potential)

B1C=C=CN=C1.Clc1coc(Cl)n1
→ ClC1=N[C@]2(Cl)O[C@H]1[C@@H]1N=CBC=C12: activation energy 36 ± 4 kJ/mol, ΔE -207 ± 4 kJ/mol
→ ClC1=N[C@]2(Cl)O[C@H]1[C@@H]1BC=C=CN12: activation energy 86 ± 4 kJ/mol, ΔE -28 ± 4 kJ/mol
→ ClC1=N[C@]2(Cl)C3=CB[C@H](N=C3)[C@@H]2O1: activation energy 114 ± 5 kJ/mol, ΔE -70 ± 4 kJ/mol
CC1=C2C(=S)C12.N/C(Cl)=N\S
→ CC1=CC(=S)C1N/C(Cl)=N\S: activation energy 28 ± 3 kJ/mol, ΔE -288 ± 3 kJ/mol
CCC(C)(C#CF)CCl
→ C=C.CC(=C=CF)CCl: activation energy 222 ± 3 kJ/mol, ΔE 55 ± 3 kJ/mol
→ CCC1(CCl)C/C1=C/F: activation energy 329 ± 9 kJ/mol, ΔE -49 ± 3 kJ/mol
→ CCC(=C=C(C)F)CCl: activation energy 336 ± 9 kJ/mol, ΔE -78 ± 3 kJ/mol
C/C=C/N1CC1.C1N=C1C1CO1
→ C[C@H](CN1CC1)[C@]1([C@H]2CO2)C=N1: activation energy 126 ± 4 kJ/mol, ΔE -99 ± 4 kJ/mol
C=C1CC=C=C(C)C(C)(O)S1
→ C/C(O)=C(/C)C1=CCC(=S)C1: activation energy 135 ± 3 kJ/mol, ΔE -121 ± 3 kJ/mol
→ C/C(O)=C(\C)C1=CCC(=S)C1: activation energy 142 ± 3 kJ/mol, ΔE -127 ± 3 kJ/mol
→ CC(=O)C(C)=C=CCC(C)=S: activation energy 148 ± 3 kJ/mol, ΔE -54 ± 3 kJ/mol
→ C=C(S)CC=C=C(C)C(C)=O: activation energy 154 ± 3 kJ/mol, ΔE -36 ± 3 kJ/mol
→ C=C(O)C(C)=C=CCC(C)=S: activation energy 173 ± 3 kJ/mol, ΔE -3 ± 3 kJ/mol
→ C=C1C=C[C-]=C(C)C(C)(O)[SH+]1: activation energy 284 ± 3 kJ/mol, ΔE 244 ± 3 kJ/mol
CCC(=S)CCl.CCC(O)=C=N
→ CCC(=O)C(=N)C(S)(CC)CCl: activation energy 33 ± 4 kJ/mol, ΔE -191 ± 4 kJ/mol
CC[C@H](CN)[C@@H]1[BH2-][OH+]1
→ CCC1C[NH2+][BH-](O)C1: activation energy 133 ± 2 kJ/mol, ΔE -244 ± 2 kJ/mol
→ BOCC(CC)CN: activation energy 168 ± 2 kJ/mol, ΔE -123 ± 2 kJ/mol
C[C@H]1C[C@@H]2N1CP2F
→ C=NC(C)C/C=P/F: activation energy 158 ± 9 kJ/mol, ΔE -60 ± 2 kJ/mol
→ C=PF.CC1CC=N1: activation energy 229 ± 9 kJ/mol, ΔE 50 ± 2 kJ/mol
→ CC1CC2=PCN21.F: activation energy 310 ± 2 kJ/mol, ΔE 156 ± 2 kJ/mol